Loss of formic acid: 12 computed examples (gas phase, no zero-point energy; products apart; closed-shell steps only)

(barrier, reaction energy; eV)
CCC(C=N)(OC=O)C(C)=O | C/C=C(\C=N)C(C)=O.O=CO | 2.27 ± 0.03 | 0.44 ± 0.03
C=C(C)C(C)(Br)C(O)O | CC(C)=C(C)Br.O=CO | 1.66 ± 0.03 | -0.03 ± 0.03
NC1CN=C1C(O)O | NC1C=NC1.O=CO | 3.70 ± 0.02 | 0.23 ± 0.02
CCC(C=N)(OC=O)C(C)=O | C/C=C(/C=N)C(C)=O.O=CO | 2.36 ± 0.03 | 0.45 ± 0.03
CO/C(O)=C(/C)CC(O)O | COC(O)=C(C)C.O=CO | 3.57 ± 0.02 | 0.09 ± 0.02
CCC(C=N)(OC=O)C(C)=O | CCC(=C=N)C(C)=O.O=CO | 2.70 ± 0.03 | 0.55 ± 0.03
C=C(C)C(C)(Br)C(O)O | C=C(C)C(C)Br.O=CO | 3.36 ± 0.03 | -0.03 ± 0.03
CO/C(O)=C(/C)CC(O)O | C=C(C)C(O)OC.O=CO | 2.07 ± 0.02 | 0.13 ± 0.02
COC1(OCO)CC1 | COC1CC1.O=CO | 4.17 ± 0.09 | -0.20 ± 0.01
CC(C)(CN)C(=S)COCO | C=C(S)C(C)(C)CN.O=CO | 1.84 ± 0.03 | -0.48 ± 0.03
CC(=O)OC(O)F | CC(=O)F.O=CO | 1.91 ± 0.02 | 0.19 ± 0.02
CCCC(C)(F)OCO | CCCC(C)F.O=CO | 4.24 ± 0.09 | -0.09 ± 0.03